Calculated reactions, lowest barriers found (electronic energies, gas phase; reactants and products apart; closed-shell steps only; from a machine-learned potential)

**CS/C(O)=N\N.CSC1N=N1**

| product | reaction energy (kcal/mol) | barrier (kcal/mol) |
|---|---|---|
| CSC(=O)N(N)N1NC1SC | -9.8 ± 0.8 | 25.8 ± 0.8 |
| CS[C@@H]1NN1[C@@](O)(N=N)SC | -2.8 ± 0.8 | 33.4 ± 0.8 |

**COC(C)(C)C#CC=O**

| product | reaction energy (kcal/mol) | barrier (kcal/mol) |
|---|---|---|
| CC(C)=C=C=C=O.CO | 17.9 ± 0.4 | 68.3 ± 0.4 |
| COC1=C(C=O)C1(C)C | 11.1 ± 0.4 | 69.6 ± 0.4 |
| COC1(C)CC1=C=CO | 25.0 ± 0.4 | 75.5 ± 0.4 |

**C=C(O)C(F)CN**

| product | reaction energy (kcal/mol) | barrier (kcal/mol) |
|---|---|---|
| C/C(O)=C/F.C=N | 25.1 ± 0.5 | 57.7 ± 0.5 |
| C/C(O)=C\F.C=N | 29.0 ± 0.5 | 58.7 ± 0.5 |
| CC(=O)C(F)CN | -10.2 ± 0.5 | 61.6 ± 0.5 |
| C=C(O)[C-](F)C[NH3+] | 62.8 ± 0.5 | 66.7 ± 0.5 |
| C=C(O)/C=C\N.F | 5.2 ± 0.5 | 68.1 ± 0.5 |
| C=C(O)/C=C/N.F | 6.0 ± 0.5 | 69.7 ± 0.5 |
| C[C@@]1(O)[C@H](N)[C@H]1F | 12.6 ± 0.5 | 70.1 ± 0.6 |
| C[C@@]1(O)NC[C@@H]1F | 4.6 ± 0.5 | 75.5 ± 0.5 |
| C=C=O.NCCF | 19.1 ± 0.5 | 98.4 ± 0.5 |
| O[C@@H]1CNC[C@@H]1F | -3.8 ± 0.5 | 110.7 ± 0.5 |
| C=C(O)CF.C=N | 27.3 ± 0.5 | 115.8 ± 0.6 |

**C/C=C(\OC)C(F)Cl**

| product | reaction energy (kcal/mol) | barrier (kcal/mol) |
|---|---|---|
| C=C/C(=C/F)OC.Cl | 18.5 ± 0.6 | 54.4 ± 0.6 |
| CO[C@]1(F)[C@H](C)[C@@H]1Cl | 5.5 ± 0.6 | 66.5 ± 0.6 |
| C=C/C(=C/Cl)OC.F | 11.9 ± 0.6 | 76.6 ± 0.6 |
| CC(C)C(=O)C(F)Cl | -21.9 ± 0.6 | 77.1 ± 0.6 |
| C=C[C@@H](OC)[C@@H](F)Cl | 3.0 ± 0.6 | 79.5 ± 2.1 |
| C=C/C(=C\Cl)OC.F | 9.8 ± 0.6 | 79.6 ± 0.6 |
| CC=C=C(F)Cl.CO | 35.8 ± 0.6 | 81.3 ± 0.6 |
| C/C=C(/F)C(Cl)OC | 0.2 ± 0.6 | 95.3 ± 0.6 |

**CS/N=C/CF**

| product | reaction energy (kcal/mol) | barrier (kcal/mol) |
|---|---|---|
| CSN/C=C/F | 8.0 ± 0.4 | 64.0 ± 0.4 |
| C=C=NSC.F | 17.3 ± 0.4 | 79.3 ± 0.5 |

**CC1(C(O)C=O)CC1**

| product | reaction energy (kcal/mol) | barrier (kcal/mol) |
|---|---|---|
| CC1(C=O)CC1.[C-]#[O+].[H][H] | 24.4 ± 0.3 | 66.0 ± 0.4 |
| CC/C(C)=C(/O)C=O | -14.8 ± 0.3 | 68.6 ± 2.0 |
| C=C1CC1.O/C=C\O | 46.9 ± 0.3 | 69.9 ± 0.3 |
| CC[C@@]1(C)O[C@@H]1C=O | 3.7 ± 0.3 | 70.3 ± 0.3 |
| C/C=C(/C)C(O)C=O | -6.0 ± 0.3 | 73.4 ± 0.4 |
| CC1(/C(O)=C\O)CC1 | 9.8 ± 0.3 | 75.8 ± 0.3 |
| CC1(C=C=O)CC1.O | 14.2 ± 0.3 | 83.0 ± 0.3 |
| C/C(=C/C=O)CCO | -7.4 ± 0.3 | 83.7 ± 0.4 |
| O[C@@H]1CC2(CC2)[C@@H]1O | 15.4 ± 0.3 | 90.3 ± 0.3 |

**C[C@@H]1[C@@H](OCS)PON1CCl**

| product | reaction energy (kcal/mol) | barrier (kcal/mol) |
|---|---|---|
| C=S.C[C@@H]1[C@@H](O)PON1CCl | 20.3 ± 0.8 | 46.4 ± 0.8 |
| CC1C(OCS)[P-]O[NH+]1CCl | 41.3 ± 0.8 | 50.1 ± 0.8 |

**CS[Si@@](Br)(CN)[SiH2][C@@H](C)SN**

| product | reaction energy (kcal/mol) | barrier (kcal/mol) |
|---|---|---|
| CS[Si](Br)(CN)[SiH2]C(C)=S.N | 9.3 ± 0.8 | 53.0 ± 0.8 |
| CS[Si@@](Br)(CN)[C@@H](C)[SiH2]SN | -19.5 ± 0.8 | 64.3 ± 0.8 |
| CC([SiH3])SN.CS/[Si](Br)=C\N | 52.9 ± 0.8 | 71.9 ± 0.8 |